Calculated barriers (gas phase, electronic energies; closed-shell steps only)

# CCC(CC)/C(N)=C/S
* CCC(CC)C(=[NH2+])C[S-], activation energy 36.1 ± 0.6 kcal/mol
# C=C1CCC(Cl)(CF)C1
* C=C1C=C(CF)CC1.Cl, activation energy 52.1 ± 0.6 kcal/mol
* C=C1CC/C(=C\F)C1.Cl, activation energy 56.0 ± 0.6 kcal/mol
* FC[C@@]12CC[C@]1(CCl)C2, activation energy 72.1 ± 0.6 kcal/mol
* FC[C@@]1(Cl)CC[C@@H]2C[C@@H]21, activation energy 73.9 ± 2.1 kcal/mol
* C=C(C)CC/C(Cl)=C\F, activation energy 75.9 ± 0.7 kcal/mol
* C[C@@]12CC[C@@](Cl)(C1)[C@@H]2F, activation energy 95.4 ± 0.6 kcal/mol
# CC/C(C)=C(/P)CC
* CCC(=P)C(C)CC, activation energy 68.9 ± 0.6 kcal/mol
* C.C=C(P)/C(C)=C/C, activation energy 81.0 ± 0.6 kcal/mol